Computed activation energies (gas phase, no zero-point energy; relative to separate molecules; closed-shell steps only; machine-learned potential)

Reactions of N=C(Cl)C=O.OC1=NOC1S
- OC1=NOC1[S-].[NH2+]=C(Cl)C=O: barrier 24.5 ± 2.1 kcal/mol
- O=C=C(Cl)N[C@]1(O)NO[C@@H]1S: barrier 48.5 ± 0.8 kcal/mol


Reactions of CCC([SiH3])=S.NCC=C=S
- CCC(=[SiH2])SS/C=C\CN: barrier 18.8 ± 0.7 kcal/mol
- CCC([SiH3])(S)SC#CCN: barrier 19.0 ± 0.7 kcal/mol
- CCC([SiH3])SSC#CCN: barrier 19.5 ± 0.7 kcal/mol


Reactions of CN1OCNC1=O
- C=NC(=N)O.C=O: barrier 55.8 ± 0.5 kcal/mol
- CN1OCN=C1O: barrier 56.7 ± 0.5 kcal/mol
- C=NC(=O)NCO: barrier 60.6 ± 2.1 kcal/mol
- C=O.CN1OC1=N: barrier 69.5 ± 0.5 kcal/mol


Reactions of CC1(SCCl)CCOC1
- C=C1CCOC1.SCCl: barrier 65.2 ± 0.6 kcal/mol
- CC1=COCC1.SCCl: barrier 69.8 ± 2.1 kcal/mol
- C[C@H]1COC[C@H]1SCCl: barrier 84.0 ± 0.6 kcal/mol
- C=CC(C)(CO)SCCl: barrier 85.6 ± 0.6 kcal/mol
- CC(C)(CC=O)SCCl: barrier 87.9 ± 2.1 kcal/mol


Reactions of NC(=O)[C@]12O[C@H]1O[C@]2(O)F
- NC(=O)/C(OC=O)=C(/O)F: barrier 32.5 ± 0.8 kcal/mol
- N/C(O)=C(\OC=O)C(=O)F: barrier 38.3 ± 0.7 kcal/mol
- F.NC(=O)[C@]12O[C@H]1OC2=O: barrier 42.6 ± 0.7 kcal/mol
- N=C(O)[C@]12O[C@H]1O[C@]2(O)F: barrier 48.3 ± 0.7 kcal/mol


Reactions of O=C(O)[C@H]1C[C@]1(F)S
- OC(O)=CCC(F)=S: barrier 44.1 ± 0.6 kcal/mol
- F.O=C=O.SC1=CC1: barrier 50.1 ± 0.6 kcal/mol
- O=C(O)CCC(F)=S: barrier 51.6 ± 2.1 kcal/mol
- F.O=C(O)C1CC1=S: barrier 54.3 ± 0.6 kcal/mol
- CC(C(=O)O)C(F)=S: barrier 63.2 ± 0.6 kcal/mol
- F.O=C(O)C1C=C1S: barrier 74.1 ± 0.6 kcal/mol